Calculated reactions, lowest barriers found (electronic energies, gas phase; reactants and products apart; closed-shell steps only)

reaction, barrier, reaction energy (kJ/mol)
C=C=NC(O)S.C[C@H]1[C@@H]2[C@H](O)N21 -> C=C=N.C[C@@H]1N[C@H]1C=O.O=CS | 71 ± 4 | -84 ± 4
C=C=NC(O)S.C[C@H]1[C@@H]2[C@H](O)N21 -> C[C@H]1[C@@H]2[C@H](OC/C=N\[C@@H](O)S)N21 | 273 ± 4 | -87 ± 4
COC#CNN.C[C@H]1N[C@]12CS2 -> CC1N=C1CS.COC#CNN | 173 ± 4 | 3 ± 4
CC(N)=C=O.FCC1CCO1 -> C[C@](N)(C=O)[C@@H](F)[C@H]1CCO1 | 186 ± 3 | -138 ± 3
CC(N)=C=O.FCC1CCO1 -> CC(=C=O)NCCC(O)CF | 238 ± 3 | -123 ± 3
C[C@H]1CO[C@H](N)N1O -> CC1=NC(N)OC1.O | 238 ± 2 | -123 ± 2
C=C1COC(N)(O)O1 -> C=C(O)COC(N)=O | 104 ± 2 | -68 ± 2
C=C1COC(N)(O)O1 -> CC(=O)COC(N)=O | 122 ± 2 | -102 ± 2
C=C1COC(N)(O)O1 -> CC(=O)COC(=N)O | 141 ± 2 | -26 ± 2
C=C1COC(N)(O)O1 -> C=C(O)COC(=N)O | 142 ± 2 | 4 ± 2
C=C1COC(N)(O)O1 -> C=C(CO)OC(N)=O | 145 ± 2 | -37 ± 2
C=C1COC(N)(O)O1 -> NC(=O)O.O=C1CC1 | 187 ± 2 | 60 ± 2
C1=NOC12CP2.S=C=C1PCS1 -> C1#CS[C@H]2N(O[C@]23CP3)PCS1 | 113 ± 4 | -37 ± 4
C/C(O)=C(/C)C(=S)ON -> C=C(O)/C(C)=C(\S)ON | 141 ± 3 | 76 ± 3
C/C(O)=C(/C)C(=S)ON -> CC(=O)/C(C)=C(/S)ON | 253 ± 3 | 24 ± 3
C/C(O)=C(/C)C(=S)ON -> C[C@H]1C(=S)ON[C@]1(C)O | 270 ± 9 | -52 ± 3
C/C(O)=C(/C)C(=S)ON -> CC(=C=S)C(C)O.N=O | 290 ± 3 | 195 ± 3
C/C(O)=C(/C)C(=S)ON -> C.CC(=C=O)C(=S)ON | 366 ± 3 | 49 ± 3
C=C(C)CC1O[SiH2]1 -> C[C@]12C[SiH2]O[C@H]1C2 | 139 ± 2 | -120 ± 2
C=C(C)CC1O[SiH2]1 -> C=C(C)/C=C\[SiH2]O | 183 ± 2 | -137 ± 2
C=C(C)CC1O[SiH2]1 -> C=C(C)CC[SiH]=O | 230 ± 9 | -96 ± 2
C=C(C)CC1O[SiH2]1 -> C=C1CCO[SiH2]C1 | 250 ± 2 | -166 ± 2